Calculated reaction path (electronic energies, gas phase; from a machine-learned potential, ±0.6 kcal/mol)

C[C@@]12BN[C@]1(C)[C@@H]2S → C[C@H]1BN[C@]1(C)C=S

Reactant (Å):
C 2.02 0.07 -0.12
C 0.56 0.05 -0.49
B -0.27 -0.75 -1.59
N -1.28 -1.05 -0.65
C -0.61 -0.32 0.42
C -0.58 -0.85 1.81
C -0.37 1.12 0.07
S -1.53 2.07 -0.90
H 2.59 0.67 -0.82
H 2.44 -0.94 -0.14
H 2.18 0.47 0.88
H -0.18 -1.02 -2.74
H -2.28 -1.18 -0.71
H -0.28 -1.90 1.81
H 0.13 -0.30 2.42
H -1.56 -0.78 2.28
H 0.07 1.69 0.88
H -0.63 2.68 -1.69

Transition state (Å), 50.9 kcal/mol above it:
C 0.90 1.70 -0.20
C 0.77 0.22 0.02
B 0.87 -0.65 1.36
N -0.27 -1.42 1.13
C -0.62 -0.63 -0.02
C -1.92 0.11 -0.01
C 0.20 -0.74 -1.20
S 1.45 -1.99 -1.52
H 0.80 2.26 0.74
H 0.14 2.07 -0.89
H 1.87 1.94 -0.62
H 1.64 -0.62 2.26
H -0.55 -2.38 1.27
H -2.74 -0.60 -0.13
H -1.98 0.83 -0.82
H -2.06 0.62 0.94
H -0.13 -0.12 -2.03
H 1.69 -0.69 -0.43

Product (Å), at -14.1 kcal/mol:
C 0.54 1.92 0.33
C 0.92 0.46 0.15
B 1.12 -0.53 1.38
N 0.13 -1.39 0.92
C -0.21 -0.58 -0.25
C -1.63 -0.05 -0.24
C 0.07 -1.22 -1.57
S 0.44 -2.77 -1.82
H -0.25 2.04 1.07
H 0.20 2.38 -0.59
H 1.40 2.48 0.69
H 1.81 -0.61 2.35
H -0.24 -2.30 1.11
H -2.34 -0.87 -0.34
H -1.80 0.65 -1.06
H -1.83 0.46 0.70
H -0.01 -0.54 -2.42
H 1.75 0.38 -0.57

Bond lengths, start to saddle to product (Å; atoms in order): C2–C7 1.53, 1.65, 2.55; S8–H18 1.34, 1.72, 3.64; C2–H18 3.12, 1.37, 1.09


C=N/C(F)=N\COC → C/N=C(F)\N=C/OC ([1,5] hydrogen shift)

Reactant (Å):
C 0.93 1.74 -0.84
N 1.76 0.78 -0.94
C 1.34 -0.41 -1.53
F 1.88 -0.54 -2.73
N 0.65 -1.34 -1.06
C 0.09 -1.15 0.25
O -1.02 -0.28 0.15
C -1.70 -0.19 1.39
H -0.09 1.69 -1.21
H 1.26 2.65 -0.35
H 0.83 -0.72 0.94
H -0.24 -2.12 0.63
H -1.06 0.21 2.17
H -2.55 0.47 1.24
H -2.07 -1.18 1.70

Transition state (Å), 24.0 kcal/mol above it:
C 1.14 1.19 -0.01
N 1.77 0.75 -1.10
C 1.38 -0.37 -1.65
F 1.90 -0.65 -2.83
N 0.76 -1.35 -1.04
C 0.01 -1.01 0.03
O -1.18 -0.35 -0.24
C -1.91 -0.07 0.94
H 0.10 1.52 -0.10
H 1.74 1.74 0.70
H 0.72 -0.04 0.60
H -0.11 -1.78 0.79
H -1.36 0.62 1.58
H -2.85 0.38 0.63
H -2.12 -0.99 1.50

Product (Å), at -12.4 kcal/mol:
C 1.56 1.46 0.20
N 1.65 0.96 -1.16
C 1.34 -0.23 -1.38
F 1.41 -0.68 -2.64
N 1.00 -1.27 -0.52
C -0.13 -1.25 0.05
O -1.07 -0.33 -0.17
C -2.26 -0.45 0.61
H 0.63 2.03 0.30
H 2.39 2.14 0.38
H 1.57 0.68 0.96
H -0.39 -2.03 0.76
H -2.12 0.03 1.58
H -3.05 0.05 0.06
H -2.52 -1.50 0.75

Changing bonds at start, saddle and product (Å; atoms numbered as listed): C6–H11 1.10, 1.33, 2.72; C1–H11 3.04, 1.44, 1.09


C=CC(N)C(C)(C)N → C/C=C/N.CC(C)=N

Reactant (Å):
C 1.60 -2.31 0.41
C 0.73 -1.59 -0.29
C -0.31 -0.68 0.31
N -1.67 -1.04 -0.09
C -0.03 0.82 0.03
C -1.05 1.67 0.77
C -0.10 1.12 -1.47
N 1.30 1.22 0.50
H 1.61 -2.26 1.49
H 2.30 -2.97 -0.07
H 0.72 -1.66 -1.38
H -0.26 -0.79 1.40
H -1.74 -1.06 -1.10
H -1.87 -1.99 0.22
H -1.00 1.47 1.84
H -0.83 2.73 0.61
H -2.06 1.46 0.44
H 0.05 2.19 -1.62
H -1.06 0.85 -1.89
H 0.69 0.59 -2.01
H 1.35 1.13 1.50
H 2.00 0.60 0.11

Transition state (Å), 46.4 kcal/mol above it:
C 1.74 -1.67 0.26
C 0.48 -1.67 -0.37
C -0.64 -1.12 0.21
N -1.90 -1.03 -0.44
C 0.23 1.02 0.09
C -0.83 1.59 0.98
C 0.06 1.24 -1.38
N 1.49 0.90 0.53
H 1.77 -1.84 1.33
H 2.57 -2.10 -0.28
H 0.44 -1.87 -1.44
H -0.68 -1.00 1.28
H -1.89 -1.47 -1.35
H -2.64 -1.44 0.11
H -0.67 1.32 2.03
H -0.82 2.69 0.92
H -1.82 1.25 0.67
H 0.13 2.31 -1.59
H -0.92 0.89 -1.71
H 0.85 0.74 -1.93
H 1.53 0.96 1.55
H 1.90 -0.22 0.27

Product (Å), at 7.1 kcal/mol:
C 1.56 -2.04 0.18
C 0.24 -1.81 -0.49
C -0.89 -1.57 0.18
N -2.12 -1.21 -0.40
C 0.56 1.62 0.18
C -0.66 1.89 1.01
C 0.34 1.62 -1.30
N 1.73 1.41 0.63
H 1.44 -2.05 1.27
H 2.01 -2.98 -0.12
H 0.22 -1.81 -1.57
H -0.89 -1.55 1.26
H -2.17 -1.43 -1.38
H -2.91 -1.60 0.08
H -0.43 1.85 2.08
H -1.06 2.88 0.78
H -1.44 1.17 0.78
H 0.02 2.61 -1.64
H -0.45 0.92 -1.56
H 1.26 1.35 -1.82
H 1.72 1.45 1.65
H 2.26 -1.24 -0.06

Bond lengths, start to saddle to product (Å; atoms in order): C3–C5 1.55, 2.32, 3.51; N8–H22 1.01, 1.22, 2.79; C1–H22 2.96, 1.46, 1.09